Calculated barriers (electronic energies, gas phase; closed-shell steps only; from a machine-learned potential)

Start: O=C1CONPN1
* N=[PH]1NC(=O)CO1, Ea = 38.5 ± 2.1 kcal/mol  ([1,2] shift of a group)
* OC1=NPNOC1, Ea = 43.7 ± 0.5 kcal/mol  ([1,3] hydrogen shift)
* NPNC(=O)C=O, Ea = 59.3 ± 2.1 kcal/mol
* N=C(O)CON=P, Ea = 62.2 ± 0.5 kcal/mol
* N=PNOCC=O, Ea = 63.2 ± 0.5 kcal/mol
* Oc1co[nH][pH][nH]1, Ea = 67.1 ± 0.5 kcal/mol  ([1,3] hydrogen shift)
* N=[PH]=[NH+]/C([O-])=C\O, Ea = 74.0 ± 2.1 kcal/mol
* O=C1C[NH+]([O-])PN1, Ea = 78.5 ± 0.5 kcal/mol  ([1,2] shift of a group)

Start: C[C@]1(S)C2=NC[C@@H]1OCC2
* CC(=S)[C@]12CCO[C@H]1CN2, Ea = 38.6 ± 0.7 kcal/mol
* C[C@]1(S)C2=CCO[C@H]1CN2, Ea = 57.1 ± 0.7 kcal/mol  ([1,3] hydrogen shift)
* CC1=C2CCOC1C=N2.S, Ea = 61.1 ± 0.8 kcal/mol  (loss of hydrogen sulfide)
* C=C1C2=NCC1OCC2.S, Ea = 71.0 ± 2.2 kcal/mol  (loss of hydrogen sulfide)

Start: CC#CCO[C@]1(F)O[C@H]1O
* CC#CCOC(O)(F)C=O, Ea = 25.0 ± 0.7 kcal/mol
* C=C=C(C)OC(O)C(=O)F, Ea = 41.2 ± 0.7 kcal/mol
* C=C=C=C.O[C@@H]1O[C@]1(O)F, Ea = 73.8 ± 0.7 kcal/mol

Start: CC1=CCCOC1CCl
* C=C1OCCC=C1C.Cl, Ea = 58.6 ± 0.6 kcal/mol  (loss of hydrogen chloride)
* C=C/C(C)=C\CCl.C=O, Ea = 59.0 ± 0.6 kcal/mol  (retro-[4+2] cycloaddition)
* CC(=C/CCO)/C=C/Cl, Ea = 71.2 ± 0.6 kcal/mol
* C/C(=C\CCl)CCC=O, Ea = 72.5 ± 0.6 kcal/mol
* C=C/C=C(/C)C(O)CCl, Ea = 77.2 ± 0.6 kcal/mol
* C[C@H]1[C@H]2CCO[C@@H]1[C@@H]2Cl, Ea = 81.3 ± 0.7 kcal/mol
* C/C(=C/CC=O)CCCl, Ea = 90.6 ± 2.1 kcal/mol

Start: C[C@]1(N)C(=O)C(=S)O[C@@]1(N)O
* CC(N)(C(=[NH2+])O)C(=O)C([O-])=S, Ea = 14.0 ± 0.8 kcal/mol  (ring opening)
* CC(N)(C(N)=O)C(=O)C(O)=S, Ea = 23.1 ± 0.8 kcal/mol
* CC1(N)C(=O)OC(=S)C1=O.N, Ea = 41.2 ± 0.8 kcal/mol  (loss of ammonia)
* CC1(N)C(=N)OC(=S)C1=O.O, Ea = 60.6 ± 0.8 kcal/mol  (loss of water)
* C=C(N)C(N)(O)OC(S)=C=O, Ea = 62.2 ± 0.8 kcal/mol

Start: NC(=O)[C@H]1CC[C@@H]1C(=O)Br
* N=C(O)[C@H]1CC[C@@H]1C(=O)Br, Ea = 47.3 ± 0.7 kcal/mol  ([1,3] hydrogen shift)
* Br.O=C1NC(=O)[C@H]2CC[C@H]12, Ea = 51.4 ± 0.7 kcal/mol  (loss of hydrogen bromide)
* O=C1N[C@](O)(Br)[C@H]2CC[C@H]12, Ea = 72.5 ± 0.7 kcal/mol
* NC1=C2CC[C@@H]2[C@@](O)(Br)O1, Ea = 76.3 ± 0.7 kcal/mol
* NC(=O)C1CC/C1=C(/O)Br, Ea = 81.5 ± 0.7 kcal/mol  ([1,3] hydrogen shift)
* N=C=O.O=C(Br)C1CCC1, Ea = 89.0 ± 0.7 kcal/mol  (loss of isocyanic acid)
* N=C1O[C@](O)(Br)[C@H]2CC[C@H]12, Ea = 91.5 ± 0.7 kcal/mol